Isomers, calculated energies in eV (gas phase, no zero-point energy; best shapes found; machine-learned potential, ±0.03 eV)

C=C(N=C=CC)OCC=O  0.00
C=C1OCCON1C#CC  1.98
C=CON(C#CC)C(=C)O  2.25
C#COCCON=C=CC  3.04

C=C1COB(O)O1  0.00
C=C=COB(O)O  0.97
C#CCOB(O)O  1.12
OB(O)OC1=CC1  1.81
O/C=C1/COB1O  1.96

N[C@@]12CC[C@@H](CO1)SC2  0.00
NC1(CS)CCC=CO1  0.41
N=C(CS)CCCC=O  0.61
N/C(=C/CCC=O)CS  0.72
CC/C=C\OC(=N)CS  0.95
N=C(CS)CC/C=C\O  0.95

CC1=C(C(=O)S)CCC1O  0.00
CC1=C(C(O)=S)CCC1O  0.06
C[C@@H]1[C@H](O)CC[C@]12SC2=O  0.42
C=C1/C(=C(/O)S)CCC1O  0.87